Computed reactions, easiest found (gas phase, no zero-point energy; reactants and products apart; closed-shell steps only; from a machine-learned potential)

From CNC[SiH](CS)CN=O
1. CNC[SiH]1CS[NH+]([O-])C1; reaction energy 9 ± 1 kcal/mol, Ea = 24 ± 1 kcal/mol
2. CNC[Si]1(CS)C[NH+]1[O-]; reaction energy 20 ± 1 kcal/mol, Ea = 49 ± 1 kcal/mol
3. CNC[SiH](/C=N\O)CS; reaction energy -13 ± 1 kcal/mol, Ea = 55 ± 1 kcal/mol
4. CN(C[SiH](C)CS)N=O; reaction energy -16 ± 1 kcal/mol, Ea = 61 ± 1 kcal/mol

---

From Br.C=C=CC#CC
1. C=CC=C=C(C)Br; reaction energy -32 ± 1 kcal/mol, Ea = 22 ± 2 kcal/mol
2. C=C(Br)C=C=CC; reaction energy -31 ± 1 kcal/mol, Ea = 24 ± 1 kcal/mol
3. C=C=C/C(Br)=C\C; reaction energy -30 ± 1 kcal/mol, Ea = 32 ± 1 kcal/mol
4. C=C=C/C=C(\C)Br; reaction energy -32 ± 1 kcal/mol, Ea = 36 ± 1 kcal/mol

---

From C=C=CP(C)C.C=CC=C
1. C=C1CC=CCC1P(C)C; reaction energy -53 ± 1 kcal/mol, Ea = 23 ± 1 kcal/mol
2. C=CC1CC(=C)C=P1(C)C; reaction energy -28 ± 1 kcal/mol, Ea = 27 ± 1 kcal/mol
3. C/C=C\CCC#CP(C)C; reaction energy -25 ± 1 kcal/mol, Ea = 46 ± 2 kcal/mol

---

From CN(C)CC(O)C1CC1
1. C/C=C/C(O)CN(C)C; reaction energy -7 ± 1 kcal/mol, Ea = 70 ± 2 kcal/mol
2. CN(C)/C=C/C1CC1.O; reaction energy 11 ± 1 kcal/mol, Ea = 73 ± 1 kcal/mol
3. C=C(C)C(O)CN(C)C; reaction energy -5 ± 1 kcal/mol, Ea = 75 ± 2 kcal/mol
4. C=CCC(O)CN(C)C; reaction energy -6 ± 1 kcal/mol, Ea = 75 ± 2 kcal/mol
5. CN(C)CC=C1CC1.O; reaction energy 26 ± 1 kcal/mol, Ea = 80 ± 1 kcal/mol
6. CCC(C=O)CN(C)C; reaction energy -13 ± 1 kcal/mol, Ea = 83 ± 1 kcal/mol
7. CN(C)C.O=CC1CC1; reaction energy 15 ± 1 kcal/mol, Ea = 89 ± 1 kcal/mol

---

From CCC1C=CC1.N=C=C1ONS1
1. CC[C@H]1C=C[C@@H]1[C@@]1(C=N)ONS1; reaction energy -47 ± 1 kcal/mol, Ea = 39 ± 1 kcal/mol

---

From C#CC=C=C.c1cc[nH]c1
1. C=C1C=C=C[C@H]2NC=C[C@@H]12; reaction energy -8 ± 1 kcal/mol, Ea = 35 ± 1 kcal/mol
2. C#CC(C#C)C1CC=CN1; reaction energy 3 ± 1 kcal/mol, Ea = 44 ± 1 kcal/mol
3. C#CC(C#C)C1C=CNC1; reaction energy 6 ± 1 kcal/mol, Ea = 47 ± 1 kcal/mol
4. C=C=CC(=C)C1C=CN=C1; reaction energy -23 ± 1 kcal/mol, Ea = 50 ± 1 kcal/mol
5. C=CC=C=Cc1cc[nH]c1; reaction energy -42 ± 1 kcal/mol, Ea = 51 ± 1 kcal/mol
6. C#CC(=C=C)C1C=CCN1; reaction energy 3 ± 1 kcal/mol, Ea = 51 ± 1 kcal/mol